Computed activation energies (gas phase, no zero-point energy; closed-shell steps only; ±3 kJ/mol)

Reactions of CC(C)(S)P1CCC(S)C1
* C=C(C)P1CCC(S)C1.S, Ea = 238 kJ/mol  (loss of hydrogen sulfide)
* CC1(C)CC(S)CCP1S, Ea = 265 kJ/mol
* CC(C)(S)P1C=CCC1.S, Ea = 279 kJ/mol  (loss of hydrogen sulfide)
* CC(C)(S)P1CC=CC1.S, Ea = 280 kJ/mol  (loss of hydrogen sulfide)
* CP(CCC=S)C(C)(C)S, Ea = 330 kJ/mol
* CC1CCP(C(C)(C)S)S1, Ea = 338 kJ/mol